Easiest reactions found, calculated (gas phase, no zero-point energy; products apart; closed-shell steps only; ±2 kJ/mol)

Start: C=CSC(S)C=C
→ S=CCC/C=C/S: activation energy 103 kJ/mol; reaction energy -20 kJ/mol
→ C=CC=S.CC=S: activation energy 131 kJ/mol; reaction energy 56 kJ/mol
→ C/C=C/S.C=C=S: activation energy 181 kJ/mol; reaction energy 75 kJ/mol
→ C=CC=S.C=CS: activation energy 182 kJ/mol; reaction energy 67 kJ/mol
→ C=CS[C@H]1S[C@@H]1C: activation energy 232 kJ/mol; reaction energy -31 kJ/mol

Start: COCC=C=NN
→ C=C/C=N/N.C=O: activation energy 192 kJ/mol; reaction energy -24 kJ/mol
→ C=C/C=N\N.C=O: activation energy 196 kJ/mol; reaction energy -16 kJ/mol
→ C=C/C(=N/N)OC: activation energy 229 kJ/mol; reaction energy -96 kJ/mol
→ COC/C=C/N=N: activation energy 246 kJ/mol; reaction energy -38 kJ/mol

Start: CC(C)(C#N)C(=O)O
→ CC(C)=C=N.O=C=O: activation energy 192 kJ/mol; reaction energy 76 kJ/mol
→ CC(C)=C=NC(=O)O: activation energy 350 kJ/mol; reaction energy 110 kJ/mol
→ CC1(C#N)CC1=O.O: activation energy 413 kJ/mol; reaction energy 234 kJ/mol
→ CC1(C(=O)O)CC1=N: activation energy 475 kJ/mol; reaction energy 144 kJ/mol